Easiest reactions found, calculated (gas phase, no zero-point energy; products apart; from a machine-learned potential, ±3 kJ/mol)

reactant: CC(C)CC(C)(N)CC=O
product: C=CO.CC(=N)CC(C)C
barrier: 149 kJ/mol
reaction energy: +92 kJ/mol

reactant: CC(C)CC(C)(N)CC=O
product: C=C(CC=O)CC(C)C.N
barrier: 307 kJ/mol
reaction energy: +59 kJ/mol

reactant: CC(C)CC(C)(N)CC=O
product: CC(=N)CC=O.CC(C)C
barrier: 417 kJ/mol
reaction energy: +58 kJ/mol